[R]C=C with ethanol (addition): calculated barriers against R (gas phase, no zero-point energy; relative to separate molecules; lowest routes found; machine-learned potential, ±0.5 kcal/mol)

R = fluoro: C=CF.CCO → CCOC(C)F

R,barrier / kcal/mol,reaction energy / kcal/mol
dimethylamino,35.5,-17.4
methylthio,49.2,-16.6
fluoro,49.2,-28.9
cyclobutyl,50.1,-19.0
benzyl,51.5,-19.7
2-hydroxyethyl,52.5,-20.6